Calculated barriers (gas phase, electronic energies; relative to separate molecules; closed-shell steps only)

**C[SiH](N)C(Br)=C=CO**

| product | barrier (kJ/mol) |
|---|---|
| Br.C[SiH](N)C#CC=O | 92 ± 2 |
| C[Si](N)(Br)C=C=CO | 158 ± 2 |
| Br.C[Si](N)=C=C=CO | 211 ± 10 |
| C[SiH](N)/C(Br)=C/C=O | 265 ± 3 |
| C[SiH]=N.OCC#CBr | 283 ± 3 |
| C=[SiH]N.OCC#CBr | 310 ± 3 |
| C[SiH]=N.OC=C=CBr | 342 ± 2 |

**O=C1CC[SiH2]C1(Cl)Br**

| product | barrier (kJ/mol) |
|---|---|
| O=C1CC[Si@H](Br)[C@@H]1Cl | 195 ± 2 |
| Cl/C(Br)=C1/CC[SiH2]O1 | 203 ± 3 |
| O=C1CCC1(Br)[SiH2]Cl | 238 ± 3 |
| Cl.O=C1CC[SiH]=C1Br | 277 ± 9 |
| OC1=CC[SiH2]C1(Cl)Br | 295 ± 2 |

**C=CC(=C)CSC(C)(C)C**

| product | barrier (kJ/mol) |
|---|---|
| C=CC1(C)CSC(C)(C)C1 | 275 ± 9 |

**CCC=C=C(C#N)CO**

| product | barrier (kJ/mol) |
|---|---|
| C=O.CCCC#CC#N | 193 ± 3 |
| C=O.CCC=C=C=C=N | 239 ± 3 |
| C=C(C#N)C#CCC.O | 263 ± 3 |
| C/C=C/C=C(\C#N)CO | 277 ± 3 |
| CCC=C=C1COC1=N | 346 ± 3 |
| C=O.CCC=C=CC#N | 363 ± 3 |

**S=C1C2=C(B2)ON1Cl.S=C1CCOO1**

| product | barrier (kJ/mol) |
|---|---|
| S=C1N(Cl)O[C@H]2B[C@@]12SC1=CCOO1 | 137 ± 4 |

**CC(=O)C(=N)C(C)O**

| product | barrier (kJ/mol) |
|---|---|
| CC(=O)[C@]1(N)O[C@H]1C | 193 ± 2 |
| C=C([O-])C(=[NH2+])C(C)O | 196 ± 2 |
| C=C(O)C(=N)C(C)O | 301 ± 2 |
| C=CC(=N)C(C)=O.O | 303 ± 2 |
| CC(=O)C=N.CC=O | 394 ± 2 |
| CC(=O)C#N.CCO | 430 ± 2 |

**CN=C=C1COC1F**

| product | barrier (kJ/mol) |
|---|---|
| C/N=C(\F)C1=COC1 | 167 ± 2 |
| C=C=C=NC.O=CF | 177 ± 2 |
| C=O.CN=C=C=CF | 210 ± 2 |
| C=NC#CC(F)OC | 333 ± 2 |

**CNCC(=O)COC**

| product | barrier (kJ/mol) |
|---|---|
| C=C(O)COC.C=N | 251 ± 2 |
| C=C(O)CNC.C=O | 258 ± 2 |
| CN/C=C(/O)COC | 291 ± 2 |
| CNC/C(O)=C\OC | 295 ± 2 |
| CNCC1(O)COC1 | 378 ± 2 |

**C=COC(=C)OCC=N**

| product | barrier (kJ/mol) |
|---|---|
| C=CNCC(=O)OC=C | 129 ± 3 |
| C#C.CC(=O)OCC=N | 224 ± 3 |
| C=C=N.C=COC(C)=O | 227 ± 3 |
| C#COCC=N.CC=O | 284 ± 3 |
| C=C1O[C@H](C)[C@@H](C=N)O1 | 343 ± 3 |

**CO[C@H](O)[C@H](C)CC(=N)CN**

| product | barrier (kJ/mol) |
|---|---|
| CC(C=O)CC(=N)CN.CO | 209 ± 3 |
| CO/C=C(\C)CC(=N)CN.O | 297 ± 3 |
| C.C=CCC(=N)CN.O=CO | 422 ± 3 |

**CC[C@](N)([C@@H](C)N)[C@H](N)CN**

| product | barrier (kJ/mol) |
|---|---|
| C/C=C(\N)C(N)CN.CCN | 436 ± 9 |
| C=CN.CC[C@@H](N)[C@H](N)CN | 444 ± 4 |

**C=C=NNSC.O=NC(=S)N1N2ON21**

| product | barrier (kJ/mol) |
|---|---|
| C=C(/N=[NH+]/SC)C([S-])(N=O)N1N2ON21 | 11 ± 9 |